Loss of water, calculated (gas phase, no zero-point energy; products apart, ions in contact; closed-shell steps only; ±0.6 kcal/mol)

reaction energy, barrier in kcal/mol
C=C(O)C(CP)C(O)O → C=C(O)/C(=C/O)CP.O: +15, 70
NC/C=C/C(O)P → NC/C=C/C=P.O: +4, 51
CC#CP(N)C(C)(O)S → CC#CP(=[NH2+])=C(C)[S-].O: +11, 37
CC1=C(F)CC1(C)O → CC1=CC(F)=C1C.O: +51, 79
C=C(O)C(CP)C(O)O → C=C(O)C(C=O)CP.O: +12, 46
C[C@H]1CC[C@@H](C)[C@@]1(O)S → C[C@H]1CC[C@@H](C)C1=S.O: +9, 41
C[C@H](O)[C@H](O)[C@@H](F)CF → CC(O)/C=C(/F)CF.O: +18, 81
CC(=O)C/C(O)=C/P → CC(=O)C=C=CP.O: +30, 76
CNC(C)(O)NO → CN/C(C)=N/O.O: 0, 42
OCCN1CCCO1 → C=CN1CCCO1.O: +12, 74
N[C@H]1CCN[C@@H]1O → NC1=CNCC1.O: +13, 56
CONC(C)(O)C=N → CO/N=C(/C)C=N.O: +4, 57
C=CC(C)(O)C(C)(C)SC → C=C=C(C)C(C)(C)SC.O: +21, 78
O=C1C(F)=C(Cl)CC1O → O.O=C1C=CC(Cl)=C1F: +21, 68
CC[C@](O)(NN)[C@](C)(N)O → CCC(O)(NN)C(C)=N.O: +10, 49
CC[C@](O)(NN)[C@](C)(N)O → CC/C(=N/N)C(C)(N)O.O: +9, 58
CC1SCC(O)=NN1C → CC1SC=C=NN1C.O: +54, 81
N#CCC/N=C(/[O-])O → N#C[CH-]CN=C=O.O: +21, 31
N=CC1(O)CCCO1 → N=CC1=CCCO1.O: +17, 67
C/C(C#N)=N/C(C)O → C=C/N=C(/C)C#N.O: +15, 74
O=C(ONCO)C(F)Cl → C=NOC(=O)C(F)Cl.O: +9, 56
C/C=C/[C@H](C)[C@@](O)(CF)OC → C/C=C/C(C)/C(=C\F)OC.O: +20, 72
O[C@]1(CCl)C[C@@H]1S → O.SC1C/C1=C/Cl: +25, 78